Loss of methylamine, calculated reaction energy and barrier (gas phase, electronic energies; products apart; closed-shell steps only)

reaction energy, barrier in kJ/mol
- CN[C@@]1(C)C[C@]1(C)N → C=C1CC1(C)N.CN: +134 ± 2, 313 ± 2
- NCC1CNNC1 → C1=CNNC1.CN: +99 ± 2, 356 ± 9
- CNC(C)(C)C(C)(NN)OC → C=C(C)C(C)(NN)OC.CN: +72 ± 3, 297 ± 3
- CNC(C)N([SiH2]C)SC → C=CN([SiH2]C)SC.CN: +82 ± 3, 298 ± 3
- C=CC(N)(CN)OC → C=CC(=N)OC.CN: +40 ± 2, 421 ± 2